[3,3] sigmatropic shift, calculated (gas phase, electronic energies; closed-shell steps only; machine-learned potential)

barrier, reaction energy in kJ/mol
C#CC(C)N=[N+]=[N-] | CC=C=CN=[N+]=[N-] | 109 ± 2 | -13 ± 2
C#CPC1(Br)CC=C1OC | COC1=C(Br)CC1C=C=P | 124 ± 3 | -4 ± 3
S=c1cc(Cl)[nH]o1 | N=C(Cl)C1SC1=O | 134 ± 9 | -88 ± 2
CO/C=N/SO/C=N\S | COC(N=S)N(S)C=O | 149 ± 3 | +14 ± 9
CC=C=C(C)N(C)C#N | CC#CC(C)N=C=NC | 168 ± 3 | +32 ± 3
CC(N=[N+]=[N-])c1ccc(F)cc1 | C/C=C1/C=CC(F)=CC1N=[N+]=[N-] | 169 ± 4 | +121 ± 4
CC(N=[N+]=[N-])c1ccncc1 | C/C=C1/C=CN=CC1N=[N+]=[N-] | 178 ± 3 | +125 ± 3
C=C(Br)C(O)(Cl)OC(=O)CC | CCC(=O)OC/C(Br)=C(\O)Cl | 187 ± 3 | -3 ± 3
C#CCNC(=O)CN | C=C=COC(=N)CN | 211 ± 2 | +76 ± 2
C=C(C)CNC(=O)CN | C=C(C)COC(=N)CN | 243 ± 3 | +80 ± 3